Computed reactions, easiest found (electronic energies, gas phase; reactants and products apart; from a machine-learned potential)

COCc1cc(CC(C)=O)[nH]n1
  COCc1cc(CC(C)=O)n[nH]1   barrier 51.7 ± 0.8 kcal/mol, reaction energy 0.1 ± 0.8 kcal/mol  ([1,5] hydrogen shift)
  COCC1=NN2C(=C1)CC2(C)O   barrier 62.1 ± 0.8 kcal/mol, reaction energy 29.4 ± 0.8 kcal/mol
  C=C1C=C(CC(C)=O)NN1.C=O   barrier 68.6 ± 0.9 kcal/mol, reaction energy 40.9 ± 0.8 kcal/mol  (loss of formaldehyde)
  C=C=O.COCc1cc(C)[nH]n1   barrier 91.5 ± 0.8 kcal/mol, reaction energy 28.2 ± 0.8 kcal/mol  (loss of ketene)

C[C@]1(O)N=N[C@@H]1C1=N[C@@H]1F
  C/C(O)=C/C1=NC1F.N#N   barrier 21.0 ± 2.1 kcal/mol, reaction energy -71.0 ± 0.7 kcal/mol  (retro-[2+2] cycloaddition)
  C/C(O)=N\N=C\C1=NC1F   barrier 22.9 ± 0.7 kcal/mol, reaction energy -24.4 ± 0.7 kcal/mol  (ring opening)
  CC(=O)[C@H](N=N)C1=N[C@@H]1F   barrier 57.1 ± 0.7 kcal/mol, reaction energy -10.2 ± 0.7 kcal/mol
  CC1(O)N=N/C1=C1C=N\1.F   barrier 67.9 ± 0.7 kcal/mol, reaction energy 26.7 ± 0.7 kcal/mol  (loss of hydrogen fluoride)

CC1(O)CNC=C/C1=C(/O)F
  CC1=C(C(=O)F)C=CNC1.O   barrier 26.4 ± 0.8 kcal/mol, reaction energy -4.4 ± 0.8 kcal/mol  (loss of water)
  C[C@]12CN[C@H](C/C1=C(/O)F)O2   barrier 55.8 ± 0.8 kcal/mol, reaction energy 7.9 ± 0.8 kcal/mol
  CN/C=C\C(C(=O)F)=C(/C)O   barrier 82.2 ± 0.8 kcal/mol, reaction energy -6.9 ± 0.8 kcal/mol
  CN/C=C\C(C(C)=O)=C(\O)F   barrier 102.8 ± 0.8 kcal/mol, reaction energy 14.2 ± 0.8 kcal/mol

C1SNN1N1OO1.CC(F)=C=C=O
  CC1(F)NSCN(N2OO2)C1=C=O   barrier 37.8 ± 2.2 kcal/mol, reaction energy -72.6 ± 0.9 kcal/mol

[SiH3]c1cc[nH]n1
  [SiH3]c1ccn[nH]1   barrier 50.2 ± 0.4 kcal/mol, reaction energy -1.1 ± 0.4 kcal/mol  ([1,5] hydrogen shift)
  [SiH3]C1=CCN=N1   barrier 55.2 ± 0.5 kcal/mol, reaction energy 26.8 ± 0.4 kcal/mol  ([1,5] hydrogen shift)
  [SiH2]=C1C=CNN1   barrier 65.4 ± 0.4 kcal/mol, reaction energy 48.3 ± 0.4 kcal/mol  ([1,3] hydrogen shift)

NC1=NS1.NC1C=CCO1
  N=C1SN1[C@H]1CCO[C@@H]1N   barrier 30.5 ± 0.7 kcal/mol, reaction energy -18.8 ± 0.7 kcal/mol  (addition)

C=CC(/C=C(/C)O)CP
  CC(=O)[C@H]1[C@@H](C)[C@@H]1CP   barrier 28.9 ± 0.6 kcal/mol, reaction energy -8.4 ± 0.6 kcal/mol
  C=C/C=C\C(C)O.C=P   barrier 52.7 ± 0.6 kcal/mol, reaction energy 27.2 ± 0.6 kcal/mol
  CC(=O)[C@H]1CC[C@H]1CP   barrier 56.4 ± 2.1 kcal/mol, reaction energy -7.3 ± 0.6 kcal/mol
  C=C/C=C\C(C)=O.CP   barrier 60.5 ± 0.6 kcal/mol, reaction energy 8.4 ± 0.6 kcal/mol
  CC1=CC(CP)CCO1   barrier 67.2 ± 0.6 kcal/mol, reaction energy -13.6 ± 0.6 kcal/mol
  C/C(O)=C/C1CCPC1   barrier 81.9 ± 0.7 kcal/mol, reaction energy -22.2 ± 0.6 kcal/mol

C[Si](C)(C)c1cc(CCl)n[nH]1
  C[Si](C)(C)c1cc(CCl)[nH]n1   barrier 52.2 ± 0.8 kcal/mol, reaction energy 2.6 ± 0.8 kcal/mol  ([1,5] hydrogen shift)
  C[Si](C)(C)C1C=C(CCl)N=N1   barrier 54.2 ± 0.8 kcal/mol, reaction energy 23.4 ± 0.8 kcal/mol  ([1,5] hydrogen shift)
  C[Si](C)(C)C1=C/C(=C\Cl)NN1   barrier 81.6 ± 0.8 kcal/mol, reaction energy 34.0 ± 0.8 kcal/mol  ([1,3] hydrogen shift)
  C[Si](C)(C)C1=[NH+][N-]/C(=C\Cl)C1   barrier 104.4 ± 0.8 kcal/mol, reaction energy 43.6 ± 0.8 kcal/mol  ([1,3] hydrogen shift)